Loss of methanethiol: 10 computed examples (gas phase, electronic energies; products apart; closed-shell steps only)

(barrier, reaction energy; kcal/mol)
CC/C(C)=C(/CF)SC | CCC(C)=C=CF.CS | 89.4 ± 0.6 | 36.3 ± 0.6
CCOC(N)SC | CCOC=N.CS | 39.4 ± 0.5 | 10.0 ± 0.5
CO[C@](O)(SCN)[C@H](O)SC | COC(O)(C=O)SCN.CS | 49.3 ± 0.8 | 20.0 ± 0.8
CSCC1=C(O)CNC=C1 | C=C1C=CNCC1=O.CS | 34.4 ± 0.7 | 13.2 ± 0.7
CSCCS | C1CS1.CS | 71.5 ± 2.0 | 21.4 ± 0.4
CSCNOC(C)=O | C=NOC(C)=O.CS | 64.3 ± 0.6 | 19.1 ± 0.6
CS[C@](C)(CN)[C@H](CO)CF | C=C(CN)C(CO)CF.CS | 66.5 ± 2.2 | 20.9 ± 0.8
CCC(N)(CS)OCNC | CCC(=N)OCNC.CS | 85.5 ± 0.7 | 11.9 ± 0.7
CSCCS | C=CS.CS | 72.5 ± 0.5 | 23.5 ± 0.4
CCC1=CCCC1SC | CCC1=CCC=C1.CS | 51.8 ± 0.6 | 20.6 ± 0.6